[1,5] hydrogen shift, calculated reaction energy and barrier (gas phase, no zero-point energy; closed-shell steps only; from a machine-learned potential, ±0.02 eV)

reaction energy, barrier in eV
- CCC1C=CC=N1 → CCC1=NC=CC1: -0.07, 1.14
- C/C(O)=C(C)/C(=N/O)ON → CC(=O)/C(C)=C(\NO)ON: 0.10, 0.40
- BOC(=C)/C(C)=C/N → BO/C(C)=C(\C)C=N: -0.03, 3.17
- C=NC#CC1CCC=N1 → CN=C=C=C1CCC=N1: -0.20, 2.98
- CS/C(Cl)=C(S)\C=C/N → CSC(Cl)/C(S)=C\C=N: 0.10, 1.12
- CC1=C/C(=C/N)O1 → CC1C=C(C=N)O1: -0.10, 3.09
- COC(=O)/N=C(\C)CO → C=C(CO)/N=C(\O)OC: 0.73, 1.57
- CC1N=CC(F)=C1Cl → Cc1[nH]cc(F)c1Cl: -0.50, 1.51
- C=C(O)/C(Cl)=C/C → C=C/C(Cl)=C(\C)O: -0.15, 3.11
- CCC/C=N\C(C)=C(/S)OC → CC/C=C/N=C(\C)C(S)OC: -0.05, 2.74
- C/C(CN)=N\C(=N)C=O → C=C(CN)/N=C(\N)C=O: -0.18, 2.28
- C=CC(=O)/C(Cl)=N\N → C=C/C(O)=C(\Cl)N=N: 0.39, 0.49
- C/C=C(/C=N)CO → C=C/C(=C\N)CO: 0.00, 2.86